CS(=O)(=O)/C=C\C#N with 8 partners: lowest computed barriers found (gas phase, electronic energies; reactants and products apart; closed-shell steps only; machine-learned potential, ±0.03 eV)

barrier and reaction energy in eV
formonitrile oxide → CS(=O)(=O)[C@@H]1ON=C[C@@H]1C#N   0.56   -1.81
phosphaethene → CS1(=O)=CC(C#N)CPO1   1.10   -0.60
hydroxylamine → CS(=O)(O)=CC(C#N)ON   1.20   0.80
hydrogen sulfide → CS(=O)(O)=CC(S)C#N   1.20   0.81
methanethiol → CS(=O)O.CS/C=C\C#N   1.32   -0.20
hydrogen cyanide → CS(=O)(=O)C1C=C=NC=N1   1.91   1.13
imidazole → CS(=O)(=O)C(C=C=N)c1cnc[nH]1   1.96   -0.48
trimethylamine → CN(C)CC(C#N)C=S(C)(=O)O   2.78   0.25